Computed barriers and reaction energies (gas phase, no zero-point energy; relative to separate molecules; products apart, ions in contact; machine-learned potential)

reactant: CC(C)(C)/C=C(/[O-:1])[CH3:2]
product: CC(C)(C)/C=C(/[OH:1])[CH2-:2]
bonds: broken C2–H3; formed O1–H3
barrier: 190 ± 1 kJ/mol
reaction energy: 106 ± 1 kJ/mol

reactant: C/C(=[CH:1]\C(C)(C)C)[O-:2]
product: C/C(=[C-:1]\C(C)(C)C)[OH:2]
bonds: broken C1–H3; formed O2–H3
barrier: 234 ± 2 kJ/mol
reaction energy: 155 ± 1 kJ/mol

reactant: C[C:3](CPN)=[NH:4].O=C[CH2:1]N=[O:2]
product: C[C:3](CPN)([O:2]/N=[CH:1]\C=O)[NH2:4]
bonds: broken C1–H5; formed O2–C3, H5–N4
barrier: 33 ± 3 kJ/mol
reaction energy: -144 ± 3 kJ/mol

reactant: [O-]/[C:2](=[CH:1]\[Cl:4])[CH3:3]
product: O=[C:2]=[CH:1][CH3:3].[Cl-:4]
bonds: broken C1–Cl4, C2–C3; formed C1–C3
barrier: 178 ± 2 kJ/mol
reaction energy: -75 ± 2 kJ/mol

reactant: Cl/C=C(\[O-:1])[CH3:2]
product: Cl/C=C(\[OH:1])[CH2-:2]
bonds: broken C2–H3; formed O1–H3
barrier: 211 ± 1 kJ/mol
reaction energy: 121 ± 2 kJ/mol

reactant: C/C(=[CH:1]/Cl)[O-:2]
product: C/C(=[C-:1]/Cl)[OH:2]
bonds: broken C1–H3; formed O2–H3
barrier: 383 ± 2 kJ/mol
reaction energy: 121 ± 2 kJ/mol

reactant: C1N[C:3]2(O1)[NH:2][CH2:1][O:4]2
product: C1N[C:3](=[NH:2])O1.[CH2:1]=[O:4]
bonds: broken C1–N2, C3–O4
barrier: 129 ± 2 kJ/mol
reaction energy: 13 ± 2 kJ/mol

reactant: C1N[C:3]2(O1)[NH:2][CH2:1][O:4]2
product: C1N[C:3](=[O:4])O1.[CH2:1]=[NH:2]
bonds: broken C1–O4, N2–C3
barrier: 161 ± 2 kJ/mol
reaction energy: -50 ± 2 kJ/mol